Calculated reactions (electronic energies, gas phase; relative to separate molecules; ±0.6 kcal/mol)

CN(C)/C=C/CO.F

| product | barrier (kcal/mol) |
|---|---|
| CN(C)C(F)CCO | 23.4 |
| CN(C)CC(F)CO | 54.9 |